Calculated reactions, lowest barriers found (gas phase, no zero-point energy; products apart; closed-shell steps only; machine-learned potential)

Start: NC1(C(=O)Cl)OCS1
→ NC1(Cl)OCSC1=O: barrier 56 ± 2 kJ/mol   ΔE = -82 ± 2 kJ/mol
→ NC1(Cl)SCOC1=O: barrier 103 ± 2 kJ/mol   ΔE = -86 ± 2 kJ/mol


Start: CCOC(C=O)(CC)CCBr
→ CC/C(=C/O)CCBr.CC=O: barrier 235 ± 3 kJ/mol   ΔE = 50 ± 3 kJ/mol
→ Br.C=CC(C=O)(CC)OCC: barrier 243 ± 3 kJ/mol   ΔE = 90 ± 3 kJ/mol
→ C=CBr.CCO/C(=C/O)CC: barrier 254 ± 3 kJ/mol   ΔE = 147 ± 3 kJ/mol
→ CC/C(C=O)=C\CBr.CCO: barrier 282 ± 3 kJ/mol   ΔE = 49 ± 3 kJ/mol
→ C/C=C(/C=O)CCBr.CCO: barrier 289 ± 3 kJ/mol   ΔE = 42 ± 3 kJ/mol
→ CC[C@H](Br)C[C@](O)(C=O)CC: barrier 439 ± 9 kJ/mol   ΔE = -59 ± 3 kJ/mol


Start: C#CC(C)=C=C(F)C=O
→ CC1=C=COC2C(F)=C12: barrier 225 ± 3 kJ/mol   ΔE = 188 ± 3 kJ/mol
→ C#CC(=C)C#CC=O.F: barrier 306 ± 3 kJ/mol   ΔE = 54 ± 3 kJ/mol


Start: COC1(C)CCOP1
→ CC1=POCC1.CO: barrier 234 ± 2 kJ/mol   ΔE = 39 ± 3 kJ/mol
→ COP1OCCC1C: barrier 262 ± 2 kJ/mol   ΔE = -126 ± 2 kJ/mol
→ C=C1CCOP1.CO: barrier 287 ± 2 kJ/mol   ΔE = 72 ± 2 kJ/mol
→ C=CC(C)(OC)PO: barrier 340 ± 2 kJ/mol   ΔE = 38 ± 2 kJ/mol
→ COC(C)(P)CC=O: barrier 383 ± 3 kJ/mol   ΔE = 80 ± 2 kJ/mol
→ CO[C@H]1COP[C@H]1C: barrier 414 ± 2 kJ/mol   ΔE = 3 ± 2 kJ/mol
→ C.COC1=POCC1: barrier 414 ± 2 kJ/mol   ΔE = 54 ± 2 kJ/mol


Start: CC1=C(C#N)NC1
→ C=C(C)C(=N)C#N: barrier 130 ± 2 kJ/mol   ΔE = -76 ± 2 kJ/mol
→ CC1=CNC1=C=N: barrier 410 ± 3 kJ/mol   ΔE = 134 ± 2 kJ/mol


Start: BCOC(F)CC
→ C[C@H]1BCO[C@@H]1F.[H][H]: barrier 126 ± 2 kJ/mol   ΔE = 40 ± 2 kJ/mol
→ [BH3-]C/[O+]=C(\F)CC: barrier 182 ± 2 kJ/mol   ΔE = 167 ± 2 kJ/mol
→ BCO/C=C\C.F: barrier 220 ± 2 kJ/mol   ΔE = 88 ± 2 kJ/mol
→ CC/C([BH2-]F)=[O+]/C: barrier 298 ± 2 kJ/mol   ΔE = -75 ± 2 kJ/mol